Computed reactions and their energies (gas phase, no zero-point energy; reactants and products apart; closed-shell steps only)

reaction, reaction energy (kJ/mol)
CN1C=C1OP.N=CSN=C=O>>CN1C=C1OPN(C=O)SC=N,-111 ± 4
C/N=C(\CF)N(S)CN>>C=N.CN/C(CF)=N/S,+60 ± 3
C/N=C(\CF)N(S)CN>>C/N=C(\CF)[N-]C[NH2+]S,+192 ± 3
C/N=C(\CF)N(S)CN>>C/N=C(\CF)NS.C=N,+88 ± 3
C/N=C(\CF)N(S)CN>>CN(CN)/C(CF)=N/S,-6 ± 3
C=C=C(C)COCS>>C=C=C(C)CO.C=S,+79 ± 2
C=C=C(C)COCS>>C=CC(=C)C.O=CS,-65 ± 2
C=C=C(C)COCS>>C=CC1(C)COCS1,-116 ± 2
C=C=C(C)COCS>>C=C1SCOCC1C,-130 ± 2
C=C=C(C)COCS>>CC1=C(C)C(S)OC1,-152 ± 2
CC1=CNCCO1>>C=C.CC(=O)C=N,+79 ± 2
CC1=CNCCO1>>C=C=CNCCO,+129 ± 2
CC1=CNCCO1>>C=N/C=C(/C)OC,+76 ± 2
C=CC1(C)N/C1=C(/F)SC>>C=C/C(C)=C([NH-])\C(F)=[S+]\C,+61 ± 9
C=CC1(C)N/C1=C(/F)SC>>C=CC(C)N=C=C(F)SC,-21 ± 3
C=CC1(C)N/C1=C(/F)SC>>C=C[C@]1(C)N[C@@]1(C)C(F)=S,-99 ± 3
C/C=C/C1CN1C>>C=[N+](C)[CH-]/C=C/C,+63 ± 2
C/C=C/C1CN1C>>C=NC/C=C/CC,-47 ± 2
C/C=C/C1CN1C>>C/C=[C-]/C1C[NH+]1C,+271 ± 2
C/C=C/C1CN1C>>C=C/C=C/N(C)C,-45 ± 2
C=C1CC(C)=C(OC)C1>>C=C1C[C@]2(C)C[C@]12OC,+132 ± 2
C=C1CC(C)=C(OC)C1>>C=C1CC=C(C)C1.C=O,+50 ± 2
C=C=N[C@H](O)[C@H](C)SCF>>CC#N.CC(C=O)SCF,-55 ± 3
C=C=N[C@H](O)[C@H](C)SCF>>C/C(=C/O)SCF.CC#N,-44 ± 3
C=C=N[C@H](O)[C@H](C)SCF>>C=C=N.CC(C=O)SCF,+61 ± 3
C=C=N[C@H](O)[C@H](C)SCF>>C=C/N=C/O.C=CSCF,+45 ± 3